Easiest reactions found, calculated (electronic energies, gas phase; reactants and products apart; closed-shell steps only)

Reactions of C#CCC(Cl)CCc1ccncc1

| product | reaction energy (kJ/mol) | barrier (kJ/mol) |
|---|---|---|
| C=C=C.Cl/C=C/Cc1ccncc1 | 113 ± 4 | 265 ± 4 |
| Cl[C@H]1C=C=C[C@]2(C=CN=CC2)CC1 | 119 ± 4 | 302 ± 4 |


Reactions of C=CCC([O-])CN

| product | reaction energy (kJ/mol) | barrier (kJ/mol) |
|---|---|---|
| C=[C-]CC(O)CN | 90 ± 2 | 98 ± 2 |
| NCC1C[CH-]CO1 | 102 ± 2 | 108 ± 2 |
| C=C[CH-]C(O)CN | 34 ± 2 | 142 ± 2 |
| C=CCC(O)[CH-]N | 129 ± 2 | 194 ± 2 |


Reactions of COC[C@H](Cl)CC[C@@H]1CO1

| product | reaction energy (kJ/mol) | barrier (kJ/mol) |
|---|---|---|
| CO/C=C/CCC1CO1.Cl | 68 ± 3 | 251 ± 3 |
| COCC(Cl)CCC(C)=O | -123 ± 3 | 261 ± 9 |
| COCC(Cl)CCCC=O | -84 ± 3 | 263 ± 9 |
| [CH2-]/[O+]=C\CCC(Cl)COC | 191 ± 3 | 264 ± 9 |


Reactions of CCc1ccsn1.CO/C=C/BO

| product | reaction energy (kJ/mol) | barrier (kJ/mol) |
|---|---|---|
| CCC1=C[C@H]2SN1[C@@H](OC)[C@@H]2BO | 68 ± 4 | 178 ± 4 |
| CCC1=CCSN1B(O)/C=C/OC | -78 ± 4 | 224 ± 4 |
| CCc1nscc1C(CBO)OC | -64 ± 4 | 323 ± 4 |
| CCOB/C=C/OC.c1cnsc1 | 56 ± 4 | 478 ± 4 |